Computed reactions, easiest found (electronic energies, gas phase; products apart; closed-shell steps only; from a machine-learned potential)

reaction, barrier, reaction energy (eV)
SC1C=NOCC1>>N=CC(S)CC=O  2.33 ± 0.09  -1.23 ± 0.02
SC1C=NOCC1>>C=C.O=N/C=C/S  2.68 ± 0.02  1.93 ± 0.02
SC1C=NOCC1>>C1C[C@H]2S[C@H]2NO1  2.72 ± 0.02  0.37 ± 0.02
SC1C=NOCC1>>SC1[C]NOCC1  3.35 ± 0.02  1.48 ± 0.02
SC1C=NOCC1>>C=CC(S)/C=N\O  3.63 ± 0.02  0.43 ± 0.02
SC1C=NOCC1>>C=CC(S)CN=O  3.71 ± 0.02  1.10 ± 0.02
SC1C=NOCC1>>N=C1OCCC1S  4.07 ± 0.02  -1.75 ± 0.02